Calculated reactions and barriers (gas phase, no zero-point energy; reactants and products apart; closed-shell steps only; from a machine-learned potential)

reactant: O=CC1=[C:1](CO)[SiH:2]1O
product: O=C/C(=[CH:1]\CO)[Si-:2]=[OH+]
bonds: broken C1-Si2, Si2-H3; formed C1-H3
reaction energy: -6 ± 2 kJ/mol
barrier: 170 ± 2 kJ/mol

reactant: O[SiH]1C(C=[O:1])=C1[CH2:2]O
product: O[SiH]1C(=C/[OH:1])/C1=[CH:2]\O
bonds: broken C2-H3; formed O1-H3
reaction energy: 25 ± 2 kJ/mol
barrier: 177 ± 2 kJ/mol

reactant: O=C[C:1]1=C(CO)[SiH:2]1[OH:3]
product: O=C/[CH:1]=C(\CO)[SiH:2]=[O:3]
bonds: broken C1-Si2, O3-H4; formed C1-H4
reaction energy: 11 ± 2 kJ/mol
barrier: 199 ± 2 kJ/mol

reactant: O=CC1=[C:1](CO)[SiH:2]1[OH:3]
product: O=C/C(=[CH:1]\CO)[SiH:2]=[O:3]
bonds: broken C1-Si2, O3-H4; formed C1-H4
reaction energy: 19 ± 2 kJ/mol
barrier: 202 ± 2 kJ/mol

reactant: O/C=C1\CC[CH:2]([NH2:1])[O:3]C1
product: O/C=C(\CC[CH:2]=[NH:1])C[OH:3]
bonds: broken N1-H4, C2-O3; formed O3-H4
reaction energy: 63 ± 3 kJ/mol
barrier: 247 ± 3 kJ/mol

reactant: N[CH:1]1CC/C(=[CH:2]\O)[CH2:3][O:4]1
product: N[C:1](CCC([CH2:2]O)=[CH2:3])=[O:4]
bonds: broken C1-H5, C3-O4; formed C2-H5
reaction energy: -58 ± 3 kJ/mol
barrier: 270 ± 3 kJ/mol

reactant: NC1CC/[C:1](=C\[OH:2])CO1
product: N[C@H]1CC[C@H:1](C=[O:2])CO1
bonds: broken O2-H3; formed C1-H3
reaction energy: -31 ± 3 kJ/mol
barrier: 291 ± 3 kJ/mol

reactant: NC1OC/C(=C/[OH:3])[CH2:2][CH2:1]1
product: NC(OCC(C=[O:3])=[CH2:2])[CH3:1]
bonds: broken C1-C2, O3-H4; formed C1-H4
reaction energy: 52 ± 3 kJ/mol
barrier: 328 ± 3 kJ/mol

reactant: NC[C:1]1(OCS)N(N)[CH2:2]1
product: NC/[C:1](OCS)=[N+](/N)[CH2-:2]
bonds: broken C1-C2
reaction energy: 96 ± 3 kJ/mol
barrier: 176 ± 3 kJ/mol

reactant: NCC1([O:1][CH2:2][SH:3])CN1N
product: NCC1([OH:1])CN1N.[CH2:2]=[S:3]
bonds: broken O1-C2, S3-H4; formed O1-H4
reaction energy: 58 ± 3 kJ/mol
barrier: 177 ± 3 kJ/mol

reactant: NC[C:1]1(OCS)C[N:2]1[NH2:3]
product: NC[CH:1](C[N:2]=[NH:3])OCS
bonds: broken C1-N2, N3-H4; formed C1-H4
reaction energy: -52 ± 3 kJ/mol
barrier: 196 ± 9 kJ/mol

reactant: NC[C:1]1([O:2][CH2:3]S)C[N:4]1N
product: NC[C:1](C[N:4](N)[CH2:3]S)=[O:2]
bonds: broken C1-N4, O2-C3; formed C3-N4
reaction energy: -107 ± 3 kJ/mol
barrier: 215 ± 9 kJ/mol

reactant: NC[C:1]1(OCS)[CH2:2][N:3]1[NH2:4]
product: NC[C:1](OCS)([N:3]=[CH2:2])[NH2:4]
bonds: broken C1-C2, N3-N4; formed C1-N4
reaction energy: -154 ± 3 kJ/mol
barrier: 301 ± 9 kJ/mol

reactant: CC(C(=O)O)C(=[CH2:1])[O:2][CH2:3][OH:4]
product: CC(C(=O)O)C([CH3:1])=[O:2].[CH2:3]=[O:4]
bonds: broken O2-C3, O4-H5; formed C1-H5
reaction energy: 19 ± 2 kJ/mol
barrier: 144 ± 2 kJ/mol

reactant: C=C(C(C)C(=O)O)[O:1][CH2:2][OH:3]
product: C=C(C(C)C(=O)O)[OH:1].[CH2:2]=[O:3]
bonds: broken O1-C2, O3-H4; formed O1-H4
reaction energy: 57 ± 2 kJ/mol
barrier: 208 ± 2 kJ/mol

reactant: C=C(OCO)[CH:1](C)[C:2](=O)[OH:3]
product: C=C(OCO)[CH2:1]C.O=[C:2]=[O:3]
bonds: broken C1-C2, O3-H4; formed C1-H4
reaction energy: -25 ± 2 kJ/mol
barrier: 309 ± 2 kJ/mol

reactant: CC(C(=O)O)[C:2](OC[OH:3])=[CH2:1]
product: C[C@@H](C(=O)O)[C@H:2]1OC[O:3][CH2:1]1
bonds: broken O3-H4; formed C1-O3, C2-H4
reaction energy: -23 ± 2 kJ/mol
barrier: 330 ± 2 kJ/mol

reactant: CNC1([SH:1])CC1.C[NH+]1[BH2-][C:2](=O)[CH2:3]1
product: CNC1(/[S+:1]=[C:2](/[O-])[BH2-][NH+](C)[CH3:3])CC1
bonds: broken S1-H4, C2-C3; formed S1-C2, H4-C3
reaction energy: -143 ± 4 kJ/mol
barrier: 99 ± 4 kJ/mol

reactant: C[NH+]1[BH2-][C:2](=O)[CH2:3]1.C[NH:1]C1(S)CC1
product: C[NH+]([BH2-][C:2](=O)[N:1](C)C1(S)CC1)[CH3:3]
bonds: broken N1-H4, C2-C3; formed N1-C2, H4-C3
reaction energy: -189 ± 4 kJ/mol
barrier: 144 ± 4 kJ/mol

reactant: C[CH:1]1[CH2:2][CH2:3]C(F)=C(F)[O:4]1
product: C[CH:1]=[CH2:2].FC(C(F)=[O:4])=[CH2:3]
bonds: broken C1-O4, C2-C3
reaction energy: 60 ± 3 kJ/mol
barrier: 177 ± 3 kJ/mol

reactant: FC1=[C:3](F)CC[CH:2]([CH3:1])[O:4]1
product: FC([CH:3](F)CC[CH:2]=[CH2:1])=[O:4]
bonds: broken C1-H5, C2-O4; formed C3-H5
reaction energy: -36 ± 3 kJ/mol
barrier: 198 ± 3 kJ/mol

reactant: C[CH:1]1[CH2:2]C[C:3](F)=C(F)[O:4]1
product: C/[CH:1]=[CH:2]/C[CH:3](F)C(F)=[O:4]
bonds: broken C1-O4, C2-H5; formed C3-H5
reaction energy: -47 ± 3 kJ/mol
barrier: 245 ± 3 kJ/mol

reactant: FC1=C(F)[O:3][CH:2]([CH3:1])CC1
product: F/C(CC[CH:2]=[CH2:1])=C(\F)[OH:3]
bonds: broken C1-H4, C2-O3; formed O3-H4
reaction energy: 67 ± 3 kJ/mol
barrier: 272 ± 3 kJ/mol

reactant: C[CH:1]1[CH2:2]CC(F)=C(F)[O:3]1
product: C/[CH:1]=[CH:2]\C/C(F)=C(/F)[OH:3]
bonds: broken C1-O3, C2-H4; formed O3-H4
reaction energy: 64 ± 3 kJ/mol
barrier: 278 ± 9 kJ/mol

reactant: CC1C[CH2:1][C:2]([F:3])=C(F)O1
product: CC1C[CH:1]=[C:2]=C(F)O1.[FH:3]
bonds: broken C1-H4, C2-F3; formed F3-H4
reaction energy: 200 ± 3 kJ/mol
barrier: 383 ± 3 kJ/mol

reactant: CSCN(C)[NH:1][CH:2](C)[F:3]
product: CSCN(C)/[N:1]=[CH:2]\C.[FH:3]
bonds: broken N1-H4, C2-F3; formed F3-H4
reaction energy: 59 ± 3 kJ/mol
barrier: 177 ± 3 kJ/mol

reactant: CSCN(C)[NH:1][CH:2](C)[F:3]
product: CSCN(C)/[N:1]=[CH:2]/C.[FH:3]
bonds: broken N1-H4, C2-F3; formed F3-H4
reaction energy: 45 ± 3 kJ/mol
barrier: 194 ± 3 kJ/mol

reactant: CSCN(C)N[CH:1]([CH3:2])[F:3]
product: CSCN(C)N[CH:1]=[CH2:2].[FH:3]
bonds: broken C1-F3, C2-H4; formed F3-H4
reaction energy: 86 ± 3 kJ/mol
barrier: 194 ± 3 kJ/mol

reactant: CSC[N:1]([CH3:2])[NH:3]C(C)F
product: CC(F)[NH2:3].CSC[N:1]=[CH2:2]
bonds: broken N1-N3, C2-H4; formed N3-H4
reaction energy: -11 ± 3 kJ/mol
barrier: 344 ± 3 kJ/mol

reactant: C[N:1]1[C@H:2]([Cl:3])[C@:4]1(O)[NH2:5]
product: C/[N:1]=[CH:2]/[C:4](O)=[NH:5].[ClH:3]
bonds: broken N1-C4, C2-Cl3, N5-H6; formed Cl3-H6
reaction energy: -47 ± 2 kJ/mol
barrier: 94 ± 2 kJ/mol

reactant: CN1[C@H:1](Cl)[C@@:2]1(N)[OH:3]
product: CN([CH2:1]Cl)[C:2](N)=[O:3]
bonds: broken C1-C2, O3-H4; formed C1-H4
reaction energy: -178 ± 2 kJ/mol
barrier: 140 ± 2 kJ/mol

reactant: CN1[C@H](Cl)[C@@]1([NH2:1])[OH:2]
product: CN1[C@H](Cl)[C@@]1([NH3+:1])[O-:2]
bonds: broken O2-H3; formed N1-H3
reaction energy: 90 ± 2 kJ/mol
barrier: 161 ± 2 kJ/mol

reactant: CN1[C@H](Cl)[C@@:1]1([NH2:2])[OH:3]
product: CN1C(Cl)[C:1]1=[NH:2].[OH2:3]
bonds: broken C1-O3, N2-H4; formed O3-H4
reaction energy: 95 ± 2 kJ/mol
barrier: 267 ± 2 kJ/mol

reactant: CCC[O:1][CH2:2]/C=C(/C)[SH:3]
product: CC(C=[CH2:2])=[S:3].CCC[OH:1]
bonds: broken O1-C2, S3-H4; formed O1-H4
reaction energy: 47 ± 3 kJ/mol
barrier: 109 ± 3 kJ/mol

reactant: CC[CH2:1][O:2][CH2:3]/C=[C:4](/C)S
product: CC[CH:1]=[O:2].C[CH:4](S)C=[CH2:3]
bonds: broken C1-H5, O2-C3; formed C4-H5
reaction energy: 27 ± 3 kJ/mol
barrier: 210 ± 3 kJ/mol

reactant: C/C=N/C[O:1][OH:2].O[C@@H]1[C:3]2=C[C@@:4]12Cl
product: C/C=N/C[OH:1].OC1[C:3](=[O:2])C=[C:4]1Cl
bonds: broken O1-O2, O2-H5, C3-C4; formed O1-H5, O2-C3
reaction energy: -477 ± 4 kJ/mol
barrier: 48 ± 4 kJ/mol

reactant: C/C=N/C[O:1][OH:2].O[C@@H]1[C:3]2=C[C@@:4]12Cl
product: C/C=N/C[O:1][C@:3]1([OH:2])C=[C:4](Cl)[C@@H]1O
bonds: broken O1-O2, C3-C4; formed O1-C3, O2-C3
reaction energy: -524 ± 4 kJ/mol
barrier: 51 ± 4 kJ/mol

reactant: C[CH2:1]/N=[N:2]\O.OBO[CH:3]=[S:4]
product: C/[CH:1]=N/[N:2](O)[CH:3](OBO)[SH:4]
bonds: broken C1-H5; formed N2-C3, H5-S4
reaction energy: -15 ± 3 kJ/mol
barrier: 158 ± 3 kJ/mol

reactant: CC/[N:1]=[N:2]\O.O[BH:3]O[CH:4]=[S:5]
product: CC[N:1]1[N:2](O)[B:3](O)O[CH:4]1[SH:5]
bonds: broken B3-H6; formed N1-C4, N2-B3, S5-H6
reaction energy: -115 ± 3 kJ/mol
barrier: 163 ± 9 kJ/mol

reactant: CC[CH:3]([CH2:2]/C=[CH:1]\C)[SH:4]
product: CC[CH:3]=[S:4].C[CH2:1]C=[CH2:2]
bonds: broken C2-C3, S4-H5; formed C1-H5
reaction energy: 100 ± 2 kJ/mol
barrier: 182 ± 2 kJ/mol

reactant: CCC(C/[CH:2]=[CH:1]\C)[SH:3]
product: CC[C@@H]1C[C@H:2]([CH2:1]C)[S:3]1
bonds: broken S3-H4; formed C1-H4, C2-S3
reaction energy: -21 ± 2 kJ/mol
barrier: 227 ± 9 kJ/mol

reactant: CCC(C/[CH:2]=[CH:1]\C)[SH:3]
product: CC[C@@H]1C[C@@H:2]([CH2:1]C)[S:3]1
bonds: broken S3-H4; formed C1-H4, C2-S3
reaction energy: -19 ± 2 kJ/mol
barrier: 244 ± 9 kJ/mol

reactant: CCC(C/[CH:2]=[CH:1]\C)[SH:3]
product: CC[C@@H]1C[CH2:2][C@@H:1](C)[S:3]1
bonds: broken S3-H4; formed C1-S3, C2-H4
reaction energy: -82 ± 2 kJ/mol
barrier: 249 ± 9 kJ/mol

reactant: C/C=C\[CH2:1][CH:2](CC)[SH:3]
product: C/C=C\[CH3:1].CC[CH:2]=[S:3]
bonds: broken C1-C2, S3-H4; formed C1-H4
reaction energy: 94 ± 2 kJ/mol
barrier: 324 ± 2 kJ/mol

reactant: C/[CH:1]=[CH:2]\CC(S)[CH2:3]C
product: C[C@H:1]1[CH2:2]C[C@H](S)[C@H:3]1C
bonds: broken C3-H4; formed C1-C3, C2-H4
reaction energy: -63 ± 2 kJ/mol
barrier: 449 ± 3 kJ/mol